[1,3] hydrogen shift: 10 computed examples (electronic energies, gas phase; closed-shell steps only; from a machine-learned potential)

reaction energy in kcal/mol
- COC(O)CS(C)(=O)=O → COC(O)C=S(C)(=O)O: 50.7 ± 0.6
- COC(C)(O)C(C)=O → C=C(O)C(C)(O)OC: 11.7 ± 0.3
- COC(O)(CN)C[N+](=O)[O-] → COC(O)(/C=[N+](\[O-])O)CN: 13.6 ± 0.7
- CS(=O)(=O)C1CCO1 → CS(=O)(O)=C1CCO1: 59.0 ± 0.6
- C[C@H]1CC(N)=C(F)[C@@](F)(S)N1 → C[C@H]1CC(N)=C(F)[C@@](F)([S-])[NH2+]1: 21.2 ± 0.8
- COC(O)(Br)CS(C)(=O)=O → COC(O)(Br)C=S(C)(=O)O: 48.9 ± 0.7
- CC(=O)NC1CCO1 → C=C(O)NC1CCO1: 22.8 ± 0.6
- NC1=NCNSC1S → N=C1NCNSC1S: 2.6 ± 0.6
- O=NC(=O)[C@H]1C[C@H]1Cl → O=[NH+]/C([O-])=C1\CC1Cl: 30.8 ± 2.1
- NC1=C=CC(O)(CF)CO1 → N=C1C=CC(O)(CF)CO1: -40.9 ± 0.7